Calculated reactions, lowest barriers found (electronic energies, gas phase; products apart; machine-learned potential, ±0.6 kcal/mol)

{
 "reactant": "C=NC(C)(Br)/N=N/CC",
 "reactions_kcal_mol": [
  {
   "product": "Br.C=NC(=C)/N=N/CC",
   "barrier": 35.9,
   "reaction_energy": 21.4,
   "type": "loss of hydrogen bromide"
  },
  {
   "product": "Br.C=N/C(C)=N/N=C/C",
   "barrier": 37.7,
   "reaction_energy": 5.2,
   "type": "loss of hydrogen bromide"
  },
  {
   "product": "C#N.CCN/N=C(\\C)Br",
   "barrier": 45.7,
   "reaction_energy": 3.6,
   "type": "loss of hydrogen cyanide"
  },
  {
   "product": "C=NC(C)(Br)N/N=C/C",
   "barrier": 64.5,
   "reaction_energy": -6.1,
   "type": "[1,3] hydrogen shift"
  },
  {
   "product": "C/C=N\\N=C(/C)Br.C=N",
   "barrier": 74.7,
   "reaction_energy": 13.8
  }
 ]
}